Loss of methane, calculated barrier and reaction energy (gas phase, electronic energies; products apart, ions in contact; closed-shell steps only; machine-learned potential)

(barrier, reaction energy; kcal/mol)
CC(N)C1(CCl)CNC1 → C.N=CC1(CCl)CNC1: 85.5 ± 2.1, 15.9 ± 0.6
CCN(C)C/N=C(\C)NC → C.CCN(C)CN=C=NC: 96.0 ± 0.8, 21.1 ± 0.7
CC(C)(C)OC=[OH+] → C.CC(C)=[O+][C]O: 89.5 ± 0.3, 64.5 ± 0.3
C[C@@H]1CC[C@](C)(O)N(C)N1 → C.CC1CCC(=O)N(C)N1: 77.5 ± 0.7, -0.5 ± 0.7
CC(=N)P(S)C(C)Cl → C.CC(Cl)P(S)C#N: 99.8 ± 0.6, 4.3 ± 0.6
CC(O)O[SiH2]O → C.O=CO[SiH2]O: 81.6 ± 0.5, 0.5 ± 0.4